Computed barriers and reaction energies (gas phase, electronic energies; products apart; from a machine-learned potential)

reactant: C=C/C(=C/[CH:1]([NH2:2])[OH:3])CC
product: C=C/C(=C/[CH:1]=[O:3])CC.[NH3:2]
bonds: broken C1-N2, O3-H4; formed N2-H4
barrier: 184 ± 3 kJ/mol
reaction energy: +27 ± 3 kJ/mol

reactant: C=C/C(=C/[CH:1]([NH2:2])[OH:3])CC
product: C=C/C(=C/[CH:1]=[NH:2])CC.[OH2:3]
bonds: broken C1-O3, N2-H4; formed O3-H4
barrier: 210 ± 3 kJ/mol
reaction energy: +37 ± 3 kJ/mol


reactant: C[CH2:1][CH:2]1C[Cl+:3]1
product: C[CH+:1][CH2:2]C[Cl:3]
bonds: broken C1-H4, C2-Cl3; formed C2-H4
barrier: 34 ± 2 kJ/mol
reaction energy: +18 ± 1 kJ/mol

reactant: C1[CH:3]([CH2:2][CH3:1])[Cl+:4]1
product: C1[CH:3]([CH3:1])[CH2:2][Cl+:4]1
bonds: broken C1-C2, C3-Cl4; formed C1-C3, C2-Cl4
barrier: 90 ± 2 kJ/mol
reaction energy: +12 ± 2 kJ/mol

reactant: C1[CH:3]([CH2:2][CH3:1])[Cl+:4]1
product: C([C+:3]([CH3:1])[CH3:2])[Cl:4]
bonds: broken C1-C2, C3-Cl4, C3-H5; formed C1-C3, C2-H5
barrier: 99 ± 1 kJ/mol
reaction energy: -24 ± 2 kJ/mol

reactant: C[CH2:1][CH:2]1[CH2:3][Cl+:4]1
product: C[CH2:1][CH2:3][CH+:2][Cl:4]
bonds: broken C1-C2, C3-Cl4; formed C1-C3
barrier: 127 ± 2 kJ/mol
reaction energy: +19 ± 2 kJ/mol

reactant: CC[CH:1]1[CH2:2][Cl+:3]1
product: CC[C+:1]([CH3:2])[Cl:3]
bonds: broken C1-H4, C2-Cl3; formed C2-H4
barrier: 137 ± 1 kJ/mol
reaction energy: -42 ± 1 kJ/mol


reactant: C=C1CC(C)(C([CH3:3])=[O:4])[N:2]=[CH:1]1
product: C=C1C[C@@]2(C)C(=[CH2:3])[O:4][C@@H:1]1[NH:2]2
bonds: broken C3-H5; formed C1-O4, N2-H5
barrier: 209 ± 3 kJ/mol
reaction energy: +59 ± 3 kJ/mol

reactant: C=C1CC(C)(C(=O)[CH3:3])[N:2]=[CH:1]1
product: C=C1C[C@@]2(C)C(=O)[CH2:3][C@@H:1]1[NH:2]2
bonds: broken C3-H4; formed C1-C3, N2-H4
barrier: 221 ± 3 kJ/mol
reaction energy: -4 ± 3 kJ/mol

reactant: C=C1C=NC(C)(C([CH3:1])=[O:2])C1
product: C=C1C=NC(C)(C(=[CH2:1])[OH:2])C1
bonds: broken C1-H3; formed O2-H3
barrier: 295 ± 3 kJ/mol
reaction energy: +44 ± 3 kJ/mol

reactant: CC(=O)C1([CH3:3])CC(=[CH2:1])C=[N:2]1
product: CC(=O)C12CC([CH3:1])=C[N:2]1[CH2:3]2
bonds: broken C3-H4; formed C1-H4, N2-C3
barrier: 303 ± 9 kJ/mol
reaction energy: +72 ± 3 kJ/mol